Hydrogen shift, calculated (gas phase, no zero-point energy; closed-shell steps only; machine-learned potential, ±0.02 eV)

(reaction energy, barrier; eV)
COC1=C(BO)NC=CC1 → COC1=CC=C[NH2+]/C1=[BH-]/O: 1.28, 2.12
BrC1=NNCC1 → BrC1C[CH-][NH+]=N1: 0.71, 2.50
FC(F)C1=NNCC1 → FC(F)C1C[CH-][NH+]=N1: 0.99, 2.52
NCC1=NNCC1 → NCC1=CC[NH2+][N-]1: 1.68, 2.58
[SiH3]C1=NNCC1 → [SiH3]C1=CC[NH2+][N-]1: 1.65, 2.59
COCC1=NNCC1 → COCC1=CC[NH2+][N-]1: 1.71, 2.67
C/N=C(/C)[BH-](O)[N+]1=CCCS1 → C/N=C(/C)[BH-](O)N1CCC=[S+]1: 1.12, 2.81
CCN1CCCCN1 → CC[NH+]1CCC[CH-]N1: 3.05, 3.14
CC1(C)CCCN1C=N → CC1(C)C[CH-]C[NH+]1C=N: 3.78, 3.92
CS(=O)(=O)C1=NNCC1 → CS(=O)([O-])=C1CC=[NH+]N1: 2.27, 4.33